Addition, calculated barrier and reaction energy (gas phase, electronic energies; relative to separate molecules; closed-shell steps only)

barrier, reaction energy in kcal/mol
C=C/C=C/N.c1cc[nH]c1>>C=CC[C@H](N)[C@@H]1C=CN=C1  43.3 ± 0.7  2.1 ± 0.7
C/C=C/C(C)=O.NO>>C/C(O)=C/C(C)ON  21.9 ± 0.6  -10.1 ± 0.6
C#CC/C=C/C=C.C=CO>>C#CCC(/C=C\C)OC=C  45.6 ± 0.4  -13.7 ± 0.4
C=C/C=C/CCl.P>>PC/C=C\CCCl  36.7 ± 2.1  -21.7 ± 0.5
C1=CCC=C1.C=CC>>CCCC1C=CC=C1  32.0 ± 0.3  -23.2 ± 0.3
C=C/C=C\Cl.c1c[nH]cn1>>C/C=C\C(Cl)c1cnc[nH]1  41.4 ± 2.1  -22.8 ± 0.7
C=C/C=C/CC.C=P>>C=CC(/C=C\C)PC  17.5 ± 0.6  -25.0 ± 0.6
C=C/C=C/CC=C.Cl>>C=CCCC(Cl)C=C  37.0 ± 0.6  -15.3 ± 0.6
C=CCC(=C)C.c1ccncc1>>C=CCC(=C)CC1C=CC=NC1  53.6 ± 0.8  10.7 ± 0.8
C=C(C)c1ccccc1.S>>C=C(C)[C@H]1C=CC=C[C@@H]1S  63.3 ± 0.8  15.9 ± 0.7
C=C/C=C/F.F>>CC(F)/C=C/F  46.5 ± 0.4  -12.1 ± 0.4
C=C(C)B(O)O.F>>CC(CF)B(O)O  49.7 ± 0.5  -9.9 ± 0.5
C=C(C)c1ccc(Cl)cc1.CS>>C=C(C)C1=CC=C(Cl)C(SC)C1  59.8 ± 2.2  7.5 ± 0.8
C/C=C/CF.CO>>CCC(CF)OC  54.7 ± 0.5  -16.7 ± 0.5
C/C=C/c1ccc(Cl)cc1.C=CC(=C)C>>C=CC(=C)C[C@H]1C=C(/C=C/C)C=C[C@@H]1Cl  51.4 ± 1.1  9.1 ± 1.1